Calculated reactions, lowest barriers found (electronic energies, gas phase; relative to separate molecules; products apart, ions in contact; closed-shell steps only; machine-learned potential)

Start: NC(=O)CS(=O)(=O)Cl.[CH2-][S+](C)C

| product | reaction energy (eV) | barrier (eV) |
|---|---|---|
| C[S+](C)C.N/C([O-])=C\S(=O)(=O)Cl | -1.03 ± 0.04 | 0.09 ± 0.04 |
| C[S+](C)C.N=C([O-])CS(=O)(=O)Cl | -0.44 ± 0.04 | 2.19 ± 0.04 |

---

Start: C[C@]1(SC#N)C[C@H]1NO

| product | reaction energy (eV) | barrier (eV) |
|---|---|---|
| CC(C/C=N/O)SC#N | -0.81 ± 0.03 | 2.52 ± 0.09 |
| C=C1CC1NO.N=C=S | +1.39 ± 0.03 | 2.54 ± 0.03 |
| CC(C=N)(CO)SC#N | -1.80 ± 0.03 | 2.57 ± 0.09 |
| CC1=CC1NO.N=C=S | +1.72 ± 0.03 | 2.65 ± 0.03 |
| CC1(SC#N)CC1=N.O | -0.50 ± 0.03 | 3.08 ± 0.03 |